Computed reactant, transition state and product (gas phase, electronic energies; ±1 kcal/mol)

C=[N+]([O-])[O-].CP(C)C1=CC(=O)OC1=O → CP(C)/C(=C/C(=O)C[N+](=O)[O-])C(=O)[O-]

23
reactant, positions in Å
O -1.15 -2.02 0.73
C -0.16 -1.56 0.24
O 0.70 -2.38 -0.50
C 1.83 -1.65 -0.81
O 2.78 -2.17 -1.34
C 1.64 -0.29 -0.29
C 0.47 -0.23 0.36
P -0.15 1.18 1.34
C -1.90 1.29 0.82
C -0.39 0.30 2.94
H 2.38 0.49 -0.41
H -1.92 1.69 -0.20
H -2.40 1.97 1.50
H -2.38 0.32 0.83
H -1.01 -0.60 2.83
H -0.87 0.98 3.64
H 0.58 0.02 3.36
C 0.83 0.11 -2.94
N -0.18 0.62 -2.24
O -0.21 1.86 -1.95
O -1.06 -0.17 -1.75
H 1.54 0.80 -3.35
H 0.76 -0.93 -3.20

23
transition state, 5.8 kcal/mol above the reactant
O -1.01 -1.97 0.78
C -0.06 -1.45 0.24
O 0.70 -2.10 -0.68
C 1.78 -1.24 -1.11
O 2.80 -1.76 -1.54
C 1.61 -0.01 -0.31
C 0.52 -0.10 0.46
P -0.14 1.21 1.53
C -1.87 1.29 0.92
C -0.42 0.25 3.08
H 2.27 0.84 -0.43
H -1.86 1.67 -0.10
H -2.44 1.97 1.56
H -2.33 0.30 0.92
H -0.98 -0.66 2.89
H -0.96 0.88 3.78
H 0.54 -0.00 3.53
C 0.84 -0.39 -2.77
N -0.17 0.48 -2.40
O 0.05 1.70 -2.35
O -1.25 -0.01 -1.99
H 1.66 0.10 -3.27
H 0.48 -1.35 -3.12

23
product, -4.6 kcal/mol relative to the reactant
O -1.30 -1.68 0.99
C -0.37 -1.35 0.24
O 0.13 -2.00 -0.73
C 1.76 -0.76 -1.43
O 2.83 -1.34 -1.35
C 1.34 0.24 -0.40
C 0.33 -0.01 0.44
P -0.11 1.24 1.69
C -1.91 1.40 1.36
C -0.20 0.21 3.21
H 1.92 1.15 -0.35
H -2.06 1.91 0.40
H -2.37 2.01 2.14
H -2.38 0.42 1.32
H -0.81 -0.67 3.04
H -0.61 0.81 4.02
H 0.81 -0.10 3.49
C 1.11 -0.78 -2.82
N -0.05 0.14 -2.98
O 0.19 1.34 -2.88
O -1.15 -0.33 -3.21
H 1.85 -0.43 -3.54
H 0.77 -1.79 -3.03

Bond lengths, start to saddle to product (Å; atoms in order): O3-C4 1.38, 1.45, 2.17; C4-C18 2.94, 2.09, 1.54


NCC1CNC1 → C=CCN.C=N (retro-[2+2] cycloaddition)

16
reactant, positions in Å
N -0.74 1.43 1.01
C -1.14 0.03 0.91
C -0.38 -0.70 -0.18
C 1.15 -0.78 0.02
N 1.31 0.37 -0.90
C -0.05 0.14 -1.44
H -1.00 1.82 1.90
H 0.26 1.53 0.90
H -2.20 -0.01 0.69
H -0.98 -0.53 1.84
H -0.86 -1.66 -0.37
H 1.56 -1.72 -0.36
H 1.52 -0.61 1.03
H 2.06 0.28 -1.57
H -0.07 -0.47 -2.35
H -0.63 1.05 -1.58

16
transition state, 62.5 kcal/mol above the reactant
N -0.62 1.60 0.77
C -1.03 0.20 0.85
C -0.35 -0.66 -0.22
C 1.15 -0.88 0.07
N 1.88 0.35 -0.18
C -0.51 -0.09 -1.59
H -0.99 2.12 1.55
H 0.39 1.67 0.80
H -2.10 0.16 0.67
H -0.84 -0.26 1.82
H -0.83 -1.64 -0.16
H 1.51 -1.71 -0.54
H 1.27 -1.15 1.13
H 2.11 0.37 -1.17
H 0.16 -0.37 -2.39
H -1.40 0.47 -1.84

16
product, 8.3 kcal/mol relative to the reactant
N -0.92 1.40 0.47
C -1.37 0.11 0.96
C -1.42 -0.93 -0.11
C 2.41 -0.34 -0.43
N 2.23 0.80 0.10
C -1.17 -0.71 -1.40
H -1.12 2.12 1.15
H 0.09 1.39 0.34
H -2.38 0.23 1.37
H -0.76 -0.28 1.79
H -1.69 -1.93 0.22
H 3.39 -0.78 -0.62
H 1.54 -0.92 -0.72
H 3.13 1.24 0.32
H -1.24 -1.52 -2.12
H -0.92 0.28 -1.75

Changing bonds at start, saddle and product (Å; atoms numbered as listed): C3-C4 1.54, 1.54, 3.89; N5-C6 1.49, 2.81, 4.02